Loss of formaldehyde, calculated (gas phase, no zero-point energy; products apart; closed-shell steps only)

barrier, reaction energy in kcal/mol
C=C1CC1(CC)OC | C=O.CCC1=C(C)C1 | 57.0 ± 0.3 | +19.1 ± 0.3
COB(C)C1=CCCC1 | C=O.CBC1=CCCC1 | 65.0 ± 0.6 | +59.5 ± 0.6
COCC(CO)N(C)C | C=O.COCCN(C)C | 98.2 ± 0.6 | +21.2 ± 0.6
CCC(=C=NC(C)N)OC | C=O.CCC#CNC(C)N | 57.1 ± 0.7 | +19.5 ± 0.7
NC(Cl)/C(O)=C\CCO | C/C=C(/O)C(N)Cl.C=O | 92.0 ± 0.6 | +20.2 ± 0.6
C=NOCOCCO | C=NOCCO.C=O | 77.3 ± 0.6 | +13.9 ± 0.6